Calculated relative energies of isomers, kcal/mol (gas phase, electronic energies; best shapes found; machine-learned potential, ±0.6 kcal/mol)

isomer,energy
CCC1=CC(N)=CCN1,0.0
CC[C@]12C=C(N)[C@H]1CN2,35.7
CCC1(C=C=N)CCN1,37.1

isomer,energy
N/C=C\C#CSCF,0.0
N=CC=C=CSCF,3.8
NCC=C=[C-]/[S+]=C\F,55.5